Computed reactions and their energies (gas phase, no zero-point energy; relative to separate molecules; closed-shell steps only; ±3 kJ/mol)

**CC(Br)OCO.CC1CNS1**

| product | reaction energy (kJ/mol) | kind |
|---|---|---|
| C[C@@H](CN)S[C@@](C)(Br)OCO | -122 |  |